Reactions found by calculation (gas phase, electronic energies; products apart; closed-shell steps only)

CC1=[N:1][C@:2](C)([CH2:3]Cl)C[C@H]1C → CC(C(C)C/[C:2](C)=[CH:3]\Cl)=[NH:1] (rearrangement): broken N1-C2, C3-H4; formed N1-H4; Ea = 2.83 ± 0.03 eV   energy change +0.82 ± 0.03 eV

CC1=N[C@:1](C)([CH2:2]Cl)C[C@H:3]1C → CC1=[C:3](C)C[C:1](C)=N1.Cl[CH3:2] (loss of chloromethane): broken C1-C2, C3-H4; formed C2-H4; Ea = 3.20 ± 0.03 eV   energy change +0.93 ± 0.03 eV

CC1=N[C@:1]([CH3:2])([CH2:3]Cl)C[C@H]1C → CC1=N[C:1](=[CH2:2])CC1C.Cl[CH3:3] (loss of chloromethane): broken C1-C3, C2-H4; formed C3-H4; Ea = 3.61 ± 0.09 eV   energy change +1.09 ± 0.03 eV

---

C[S:1][N:2](C)/N=C(/CCl)[OH:3] → C/[N:2]=N/C(CCl)=[O:3].C[SH:1] (loss of methanethiol): broken S1-N2, O3-H4; formed S1-H4; Ea = 1.36 ± 0.03 eV   energy change +0.66 ± 0.03 eV

CSN(C)/[N:1]=C(\O)[CH2:2]Cl → CSN(C)[NH:1]/C(O)=[CH:2]/Cl ([1,3] hydrogen shift): broken C2-H3; formed N1-H3; Ea = 2.75 ± 0.03 eV   energy change +0.67 ± 0.03 eV

---

C[CH:3]([NH:2]C=[CH2:1])[NH:4]SN → C([CH3:1])=[NH:2].C/[CH:3]=[N:4]/SN (fragmentation): broken N2-C3, N4-H5; formed C1-H5; Ea = 1.80 ± 0.03 eV   energy change +0.55 ± 0.02 eV

NSN[CH:3]([NH:2]C=[CH2:1])[CH3:4] → C([CH3:1])=[NH:2].NSN[CH:3]=[CH2:4] (fragmentation): broken N2-C3, C4-H5; formed C1-H5; Ea = 2.16 ± 0.02 eV   energy change +0.73 ± 0.02 eV

C=CNC(C)[NH:1][S:2][NH2:3] → C=CNC(C)[N:1]=[S:2].[NH3:3] (loss of ammonia): broken N1-H4, S2-N3; formed N3-H4; Ea = 2.24 ± 0.03 eV   energy change +1.29 ± 0.02 eV

C=C[NH:1][CH:2](C)[NH:3]SN → C/[CH:2]=[N:3]/SN.C=C[NH2:1] (fragmentation): broken N1-C2, N3-H4; formed N1-H4; Ea = 2.43 ± 0.02 eV   energy change +0.68 ± 0.02 eV

---

CC(C(=C/N)/N=C(/F)[NH2:2])=[CH2:1] → CC(=C(C=[NH2+])[N-]C(F)=[NH:2])[CH3:1] ([1,6] hydrogen shift): broken N2-H3; formed C1-H3; Ea = 1.37 ± 0.03 eV   energy change +0.96 ± 0.03 eV